Easiest reactions found, calculated (gas phase, no zero-point energy; reactants and products apart; ±2 kJ/mol)

Reactions of CC(=O)C(C)=O.Oc1ccccc1
1. CC(=O)[C@@](C)(O)[C@H]1C=CC=CC1=O; barrier 92 kJ/mol   ΔE = 13 kJ/mol  (addition)
2. CC(=O)[C@@]1(C)O[C@H]2C=C[C@]1(O)C=C2; barrier 158 kJ/mol   ΔE = 93 kJ/mol  ([4+2] cycloaddition)
3. CC(=O)[C@@]1(C)O[C@@H]2C=C[C@H]1C=C2O; barrier 177 kJ/mol   ΔE = 93 kJ/mol  ([4+2] cycloaddition)
4. CC(=O)C(=O)CC1C=CCC(O)=C1; barrier 288 kJ/mol   ΔE = 43 kJ/mol  (addition)

* * *

Reactions of CC(=O)C(=O)O.Oc1ccccc1
1. C[C@@](O)(C(=O)O)[C@@H]1C=CC=CC1=O; barrier 105 kJ/mol   ΔE = 19 kJ/mol  (addition)
2. C.O=C(O)C(=O)Oc1ccccc1; barrier 318 kJ/mol   ΔE = -3 kJ/mol